Calculated barriers (gas phase, electronic energies; closed-shell steps only; machine-learned potential, ±2 kJ/mol)

Start: CC#CCP(C)(C)=O
  CC#CC=P(C)(C)O   Ea = 226 kJ/mol
  C=P(C)(O)CC#CC   Ea = 246 kJ/mol
  C=C=CC.C=[P+](C)[O-]   Ea = 272 kJ/mol
  C=C=CCP(C)(C)=O   Ea = 305 kJ/mol
  C=C=C1CP1(C)(C)O   Ea = 307 kJ/mol
  CC1=CC=P(C)(C)O1   Ea = 331 kJ/mol
  C=P1(C)CC=C(C)O1   Ea = 391 kJ/mol
  CC([O-])=C=C[PH+](C)C   Ea = 434 kJ/mol

Start: CP(C)(=O)C[N+](=O)[O-]
  CP(C)(O)=C[N+](=O)[O-]   Ea = 208 kJ/mol
  C=[N+]([O-])OP(C)(C)=O   Ea = 209 kJ/mol
  C=[N+]([O-])O.C=[P+](C)[O-]   Ea = 249 kJ/mol
  CP(C)(=O)/C=[N+](/[O-])O   Ea = 259 kJ/mol
  CP(C)(=O)CON=O   Ea = 280 kJ/mol

Start: CP(C)(=O)CC(F)(F)F
  CP(C)(O)=CC(F)(F)F   Ea = 218 kJ/mol
  C=P(C)(O)CC(F)(F)F   Ea = 244 kJ/mol
  C=C(F)F.CP(C)(=O)F   Ea = 305 kJ/mol
  CP(C)(=O)C=C(F)F.F   Ea = 306 kJ/mol
  C=P(C)(C)OC(F)(F)F   Ea = 431 kJ/mol
  CP(C)(=O)C(F)(F)CF   Ea = 442 kJ/mol

Start: CP(C)(=O)CC(=O)O
  CP1(C)(O)CC(=O)O1   Ea = 89 kJ/mol
  CP(C)(=O)C=C(O)O   Ea = 204 kJ/mol
  C=P(C)(O)CC(=O)O   Ea = 252 kJ/mol

Start: CC(C)(C)CP(C)(C)=O
  C=P(C)(O)CC(C)(C)C   Ea = 240 kJ/mol
  CC(C)(C)C=P(C)(C)O   Ea = 253 kJ/mol
  CC1(C)CP(C)(C)(O)C1   Ea = 271 kJ/mol
  C=C(C)C.C=P(C)(C)O   Ea = 334 kJ/mol
  C.C/[P+]([O-])=C/C(C)(C)C   Ea = 400 kJ/mol

Start: C=C(C)CP(C)(C)=O
  C=C(C)C=P(C)(C)O   Ea = 238 kJ/mol
  C=C(C)CP(=C)(C)O   Ea = 244 kJ/mol
  C#CC.C=P(C)(C)O   Ea = 381 kJ/mol